Calculated reactions and barriers (electronic energies, gas phase; reactants and products apart; closed-shell steps only; ±0.018 eV)

reactant: CC(C)(F)[Si@@H]1C[C@@H:1](N)[S:2]1
product: CC(C)(F)[SiH](C[CH:1]=[NH2+])[S-:2]
bonds: broken C1-S2
barrier: 0.51 eV
reaction energy: 0.16 eV

reactant: C[C:1](C)([F:2])[Si@@H:3]1C[C@@H](N)[S:4]1
product: C[C:1]1(C)[Si@H:3]([F:2])C[C@@H](N)[S:4]1
bonds: broken C1-F2, Si3-S4; formed C1-S4, F2-Si3
barrier: 1.28 eV
reaction energy: -1.69 eV

reactant: CC(C)(F)[Si@H:1]1S[C@H:3]([NH2:4])[CH2:2]1
product: CC(C)(F)[SiH:1](S[CH:3]=[CH2:2])[NH2:4]
bonds: broken Si1-C2, C3-N4; formed Si1-N4
barrier: 2.42 eV
reaction energy: -0.53 eV

reactant: O=[C:1](CCl)[Cl:2].[OH2:3]
product: O=[C:1](CCl)[OH:3].[ClH:2]
bonds: broken C1-Cl2, O3-H4; formed C1-O3, Cl2-H4
barrier: 1.17 eV
reaction energy: -0.39 eV

reactant: ClC[C:1](Cl)=[O:2].[OH2:3]
product: ClC[C:1](Cl)([OH:2])[OH:3]
bonds: broken O3-H4; formed C1-O3, O2-H4
barrier: 1.68 eV
reaction energy: -0.30 eV

reactant: C/C(C=[NH:2])=[CH:1]\C.C[C@H]1O[C@H:3]1Cl
product: C/C(=C/[NH:2][C@@:3]1(Cl)O[C@@H]1C)[CH2:1]C
bonds: broken C3-H4; formed C1-H4, N2-C3
barrier: 2.52 eV
reaction energy: -0.75 eV

reactant: C=[C:1]=C(O)C1=C([CH3:2])CC1C
product: C=[CH:1]/C(O)=C1\C(=[CH2:2])CC1C
bonds: broken C2-H3; formed C1-H3
barrier: 1.39 eV
reaction energy: -0.69 eV

reactant: C=C=C(O)C1=C(C)[CH2:1][CH:2]1C
product: C=C=C(O)/C(C(C)=[CH2:1])=[CH:2]\C
bonds: broken C1-C2
barrier: 1.55 eV
reaction energy: -0.13 eV

reactant: C=[C:1]=C(C1=C(C)CC1C)[OH:2]
product: C=[CH:1]C(C1=C(C)CC1C)=[O:2]
bonds: broken O2-H3; formed C1-H3
barrier: 1.89 eV
reaction energy: -1.08 eV

reactant: C=[C:1]=C(O)[C:2]1=C(C)C[CH:3]1[CH3:4]
product: C=[CH:1]C(O)=[C:2]=C(C)C[CH:3]=[CH2:4]
bonds: broken C2-C3, C4-H5; formed C1-H5
barrier: 2.21 eV
reaction energy: -0.16 eV

reactant: CC1=[C:3](C(O)=[C:2]=[CH2:1])C(C)[CH2:4]1
product: CC1=[CH:4][C@H](C)[C@:3]12C(O)=[C:2]2[CH3:1]
bonds: broken C4-H5; formed C1-H5, C2-C3
barrier: 2.55 eV
reaction energy: 0.77 eV